Calculated reactions (gas phase, electronic energies; relative to separate molecules; closed-shell steps only)

From CB1C=CN(C)C1C

| product | barrier (kJ/mol) | kind |
|---|---|---|
| C/N=C/C=B/C(C)C | 319 ± 2 |  |
| C[N+]1=CC[B-]2(C)CC12 | 329 ± 2 |  |
| C=CB(C)C/C=N/C | 347 ± 2 |  |

* * *

From N=N[C@H]1SN(O)[C@]1(O)Cl

| product | barrier (kJ/mol) | kind |
|---|---|---|
| N=NC(SNO)C(=O)Cl | 160 ± 3 |  |
| N/N=C\SN(O)C(=O)Cl | 168 ± 3 |  |
| N=N[C@@H](S)[C@@](O)(Cl)N=O | 203 ± 10 |  |

* * *

From COC/N=C(/F)C=N

| product | barrier (kJ/mol) | kind |
|---|---|---|
| C=NC(F)C=N.C=O | 212 ± 2 | loss of formaldehyde |
| C=NC(F)=C=N.CO | 292 ± 2 | loss of methanol |

* * *

From CBC[C@H]1SCO[C@@H]1N

| product | barrier (kJ/mol) | kind |
|---|---|---|
| CB[C@@H]1C[C@@H](N)OCS1 | 272 ± 3 |  |
| CBCCSCOC=N | 411 ± 3 |  |

* * *

From C/C=N/C(N)=S.C=CC(F)Br

| product | barrier (kJ/mol) | kind |
|---|---|---|
| C[C@H]1N=C(N)SC[C@H]1[C@H](F)Br | 64 ± 3 | [4+2] cycloaddition |
| C[C@H]1C[C@@H]([C@@H](F)Br)SC(N)=N1 | 78 ± 3 | [4+2] cycloaddition |
| C[C@H](/C=C/[C@H](F)Br)/N=C(/N)S | 132 ± 3 | addition |
| C/C=N/C(=N)S[C@H](C)[C@@H](F)Br | 172 ± 3 | addition |
| C/C=N/C(=N)SCCC(F)Br | 176 ± 3 | addition |
| C=C(S/C(N)=N\CC)C(F)Br | 183 ± 9 | addition |
| C=C[C@](F)(Br)[C@H](C)/N=C(/N)S | 188 ± 3 | addition |
| C/C=N/C(N)(S)C/C=C(\F)Br | 188 ± 3 | addition |

* * *

From C#CC(=C)OC(S)CCOC

| product | barrier (kJ/mol) | kind |
|---|---|---|
| C#CC(C)=O.COCCC=S | 130 ± 3 |  |
| C#CC(C)=O.COC/C=C\S | 203 ± 3 |  |
| C=C1OC(CCOC)SC1=C | 208 ± 9 |  |

* * *

From CSC1(C)CCOC1=S

| product | barrier (kJ/mol) | kind |
|---|---|---|
| C=S.CC1=C(S)OCC1 | 195 ± 3 |  |
| C=CC(C)(SC)C(O)=S | 348 ± 3 |  |
| CSC(C)(C=S)CC=O | 356 ± 3 |  |

* * *

From C[C@H](O)[C@H](O)OOC#N

| product | barrier (kJ/mol) | kind |
|---|---|---|
| CC(O)C(=O)O.N=C=O | 29 ± 3 | loss of isocyanic acid |
| CC(O)C=O.N#COO | 192 ± 3 |  |

* * *

From ClC1C=NCO1

| product | barrier (kJ/mol) | kind |
|---|---|---|
| C=NC(Cl)C=O | 149 ± 2 |  |
| Cl.c1cocn1 | 155 ± 2 | loss of hydrogen chloride |
| C=NCC(=O)Cl | 253 ± 2 |  |
| Clc1cnco1.[H][H] | 259 ± 2 | loss of hydrogen |
| ClC1NC=CO1 | 287 ± 2 |  |
| [C-]#[N+]COCCl | 313 ± 2 |  |

* * *

From CC(C)(Cl)[C@H]1O[C@@]1(Cl)Br

| product | barrier (kJ/mol) | kind |
|---|---|---|
| CC1(C)O[C@@](Cl)(Br)[C@H]1Cl | 158 ± 3 |  |
| CC(C)(Cl)C(Br)C(=O)Cl | 173 ± 3 |  |
| CC(C)(Cl)C(Cl)C(=O)Br | 175 ± 3 |  |
| CC(C)(Cl)C(=O)C(Cl)Br | 240 ± 9 |  |
| CC(C)=C1OC1(Cl)Br.Cl | 258 ± 3 | loss of hydrogen chloride |

* * *

From C=C(CC=N)/C(C)=C/C

| product | barrier (kJ/mol) | kind |
|---|---|---|
| C=C1C[C@H](N)[C@H](C)C1=C | 190 ± 3 |  |
| CC1=C2CN[C@H](C2)[C@@H]1C | 344 ± 3 |  |

* * *

From C=C=C(O)C#CC1(N)CC1

| product | barrier (kJ/mol) | kind |
|---|---|---|
| C=CC(=O)C#CC1(N)CC1 | 185 ± 3 | [1,3] hydrogen shift |
| C=C1CCC(N)=C=C=C1O | 280 ± 9 | [1,5] shift of a group |
| C=C=C1O/C1=C/C1(N)CC1 | 313 ± 3 |  |
| C=C1C(=O)C=C1C1(N)CC1 | 320 ± 9 |  |
| C=C=C(O)/C=C1/NC12CC2 | 399 ± 3 |  |